Calculated relative energies of isomers, kcal/mol (gas phase, electronic energies; best shapes found; machine-learned potential)

isomer,energy
CCOC(C)C(=O)O,0.0
CC1OCCC1(O)O,8.0 ± 0.3
C[C@@H]1O[C@H](C)C1(O)O,20.9 ± 0.3
CCOC1CC1(O)O,38.8 ± 0.3

isomer,energy
COC(O)O[S+](C)C1=CCC1,0.0
COC[O+]=S(C)(=O)C1=CCC1,15.8 ± 0.8
C[O+]1CCC=C=S(C)(=O)OC1,61.6 ± 0.8

isomer,energy
C=C[C@]12N[C@@H](S)[C@H]1S2,0.0
CC#CS/C=C(\N)S,1.9 ± 0.6
C=C=C1S[C@@H]1[C@@H](N)S,12.4 ± 0.6
C=C=C1S[C@@H]1[C@@H]([NH3+])[S-],32.4 ± 0.6

isomer,energy
CN/C(C)=C1/CN1,0.0
CC1=C(CN)N1C,24.9 ± 0.5
[CH2-][N+]1=C(C)C1CN,30.2 ± 0.5
[CH2-][N+]1=C(CN)C1C,31.4 ± 0.5